Lowest calculated barriers found (electronic energies, gas phase; products apart; closed-shell steps only; machine-learned potential)

reaction, barrier, reaction energy (kcal/mol)
CCN(C)C(O)(Cl)OC>>CC[NH+](C)C([O-])(Cl)OC,35.3 ± 0.6,7.4 ± 0.6
CCN(C)C(O)(Cl)OC>>CCN(C)C(=O)Cl.CO,39.6 ± 0.6,-1.4 ± 0.7
CCN(C)C(O)(Cl)OC>>CC[N+](C)(C)C([O-])(O)Cl,63.6 ± 0.7,1.3 ± 0.6
C[C@H]1C[C@@H](O)CCO1>>CC1CC=CCO1.O,75.5 ± 0.3,14.3 ± 0.3
C[C@H]1C[C@@H](O)CCO1>>C/C=C/C(O)CCO,81.2 ± 0.3,15.0 ± 0.3
C[C@H]1C[C@@H](O)CCO1>>CCOC(C)CC=O,90.0 ± 0.3,12.2 ± 0.3
C[C@H]1C[C@@H](O)CCO1>>CC(C)OCCC=O,90.1 ± 0.3,13.2 ± 0.3